Ring closure (ring of 4), calculated (gas phase, electronic energies; closed-shell steps only; from a machine-learned potential, ±0.02 eV)

barrier in eV
- C=C(N)/C(C)=N\[SiH2]C → C[SiH2]N1CC(N)=C1C: 2.16
- C=CC1=NCCO1 → C1=C2OCCN2C1: 2.53
- C=CC(=C)C(=C)[SiH3] → C=C([SiH3])C1=CCC1: 1.81
- C=C(C)C1=NCCO1 → CC1=C2OCCN2C1: 2.60
- CCC/C(F)=C(\N=O)C(C)=S → CCCC1(F)SC(C)=C1N=O: 1.10
- C#CC(N)CCN → NCCC1[C-]=C[NH2+]1: 2.62